Lowest calculated barriers found (gas phase, electronic energies; relative to separate molecules; machine-learned potential, ±3 kJ/mol)

reaction, barrier, reaction energy (kJ/mol)
C1=CCC=C1.O/C=C/F >> O=C[C@@H](F)[C@H]1C=CCC1  98  -139
C1=CCC=C1.O/C=C/F >> OC(CF)C1C=CC=C1  131  -120
C1=CCC=C1.O/C=C/F >> OCC(F)C1C=CC=C1  135  -121